Addition: 6 computed examples (electronic energies, gas phase; relative to separate molecules; closed-shell steps only; machine-learned potential, ±0.8 kcal/mol)

(barrier, reaction energy; kcal/mol)
- Br.O=C/C=C\Cc1ccccc1 → O=CCC(Br)Cc1ccccc1: 32.2, -20.2
- O=C/C=C/c1ccc(C(F)(F)F)cc1.P → FC(F)(F)c1ccc(C/C=C\OP)cc1: 42.1, -14.8
- CBC.N#Cc1ccc(CN)cc1 → CB(C)[C@]1(CN)C=C[C@@H](C#N)C=C1: 47.2, 6.6
- C=CO.CP(C)CN → CC(O)NCP(C)C: 50.2, -23.2
- COC(=O)/C=C\C=O.S → COC(=O)C(S)CC=O: 53.4, -21.0
- CC(=O)N/C=C/C=O.CCO → CCOC(C=O)CNC(C)=O: 67.2, -9.2